Calculated relative energies of isomers, kJ/mol (gas phase, no zero-point energy; best shapes found)

C#CC/C=C/CCC=S < C=C[C@@H]1C=C=C[C@@H](C)S1 < C#CCC(C=C)SC=C < C#CCC(C=C)[SH+]C=[CH-]
0, 8 ± 3, 15 ± 3, 363 ± 3

---

C=CC(CC=O)S/C=C/S(C)=O < CS(=O)C(C=S)C/C=C/C1CO1 < C=CC(S/C=C/S(C)=O)C1CO1 < C=CC(S/C=C/[S+]([CH2-])O)C1CO1 < C=C[C@@H](SCC=S(=C)=O)[C@@H]1CO1
0, 77 ± 4, 97 ± 4, 215 ± 4, 289 ± 4

---

O=[N+]([O-])N[C@@H]1CCC[C@@H](Cl)C1 < [O-]/[N+](O)=N\[C@@H]1CCC[C@@H](Cl)C1 < ON1N[C@H]2C[C@H](Cl)CC[C@H]2O1
0, 31 ± 3, 49 ± 3

---

C=C(P)C(C)F < CC(=P)CCF < C/C(P)=C\CF < C[C@@]1(P)C[C@H]1F
0, 4 ± 2, 15 ± 2, 43 ± 2